Calculated relative energies of isomers, kcal/mol (gas phase, no zero-point energy; best shapes found; machine-learned potential, ±0.6 kcal/mol)

C=CC(=C/C)/C(C)=N/N  0.0
C=CC(C=C)=C(C)NN  11.5
C=CC1(C=C)C(C)N1N  28.7